Calculated barriers for different R in [R]C1=NCCO1 (electronic energies, gas phase; closed-shell steps only; lowest routes found)

R = methoxymethyl: COCC1=NCCO1 → C/C=N\C(=O)COC

R,barrier / kcal/mol,reaction energy / kcal/mol
nitro,59.7 ± 0.6,-6.7 ± 0.6
fluoro,61.5 ± 0.4,-9.6 ± 0.4
bromo,62.4 ± 0.4,-8.1 ± 0.4
trifluoromethoxy,62.6 ± 0.7,-8.1 ± 0.7
hydroxy,63.0 ± 0.4,-7.8 ± 0.4
chloro,63.2 ± 0.4,-7.2 ± 0.4
methylsulfinyl,63.3 ± 0.6,-5.8 ± 0.6
methylsulfonyl,63.4 ± 0.6,-3.1 ± 0.6
amino,63.8 ± 0.4,-6.7 ± 0.4
acetoxy,63.9 ± 0.6,-5.8 ± 0.6
mercapto,64.0 ± 0.4,-4.6 ± 0.4
dimethylamino,64.0 ± 0.6,-7.0 ± 0.6
phenoxy,64.2 ± 0.8,-8.6 ± 0.8
methylthio,65.0 ± 0.5,-5.0 ± 0.5
trifluoromethyl,65.7 ± 0.7,0.9 ± 0.6
cyano,65.8 ± 0.5,1.6 ± 0.5
hydroxymethyl,66.6 ± 0.5,0.2 ± 0.5
cyanomethyl,66.7 ± 0.6,-0.1 ± 0.6
difluoromethyl,66.9 ± 0.6,1.8 ± 0.6
dimethylphosphino,67.1 ± 0.6,0.6 ± 0.6
fluoromethyl,67.2 ± 0.5,0.6 ± 0.5
2-thienyl,67.2 ± 0.7,0.3 ± 0.7
oxiranyl,67.4 ± 0.6,-0.1 ± 0.6
2-furyl,67.4 ± 0.7,0.0 ± 0.7
methoxycarbonyl,67.5 ± 0.7,0.5 ± 0.6
4-(trifluoromethyl)phenyl,67.8 ± 1.1,1.6 ± 1.1
methoxymethyl,67.8 ± 0.6,0.6 ± 0.6
4-pyridyl,67.9 ± 0.8,1.8 ± 0.8
4-chlorophenyl,67.9 ± 0.8,1.3 ± 0.8
cyclopropyl,67.9 ± 0.6,-0.4 ± 0.6
carbamoyl,68.0 ± 0.6,0.0 ± 0.6
chloromethyl,68.0 ± 0.5,0.5 ± 0.5
dihydroxyboryl,68.0 ± 0.6,5.8 ± 0.6
4-fluorophenyl,68.0 ± 0.8,1.1 ± 0.8
allyl,68.2 ± 0.6,0.8 ± 0.6
2-oxopropyl,68.3 ± 0.6,0.6 ± 0.6
aminomethyl,68.3 ± 0.5,0.9 ± 0.5
H,68.4 ± 0.4,2.2 ± 0.3
phenyl,68.5 ± 0.8,1.2 ± 0.8
ethynyl,68.5 ± 0.5,1.4 ± 0.5
4-methylphenyl,68.5 ± 0.8,1.0 ± 0.8
4-methoxyphenyl,68.5 ± 0.9,0.8 ± 0.9
benzyl,68.6 ± 0.8,-0.3 ± 0.8
2-hydroxyethyl,68.6 ± 0.6,2.3 ± 0.6
4-aminophenyl,68.6 ± 0.9,0.5 ± 0.8
acetyl,68.8 ± 0.6,1.1 ± 0.6
silyl,68.8 ± 0.4,4.7 ± 0.4
cyclobutyl,68.9 ± 0.6,1.5 ± 0.6
isopropyl,69.1 ± 0.6,1.4 ± 0.6
ethyl,69.2 ± 0.5,1.0 ± 0.5
vinyl,69.2 ± 0.5,2.1 ± 0.5
methyl,69.5 ± 0.4,1.9 ± 0.4
trimethylsilyl,69.5 ± 0.6,4.7 ± 0.6
tert-butyl,69.6 ± 0.6,1.6 ± 0.6
carboxy,69.8 ± 0.6,3.4 ± 0.6
isopropenyl,69.9 ± 0.6,1.8 ± 0.6
acetamido,70.2 ± 0.6,-2.9 ± 0.6
carboxymethyl,70.3 ± 0.6,2.5 ± 0.6